Calculated reaction energies (gas phase, no zero-point energy; reactants and products apart; ±3 kJ/mol)

CNC1=C(F)C[CH2:1][CH:2]1[F:3] → CNC1=C(F)C[CH:1]=[CH:2]1.[FH:3] (loss of hydrogen fluoride): broken C1–H4, C2–F3; formed F3–H4; ΔE 61 kJ/mol

CNC1=C(F)[CH2:1]C[CH:2]1[F:3] → CNC1=[CH:2]C[CH:1]=C1F.[FH:3] (loss of hydrogen fluoride): broken C1–H4, C2–F3; formed F3–H4; ΔE 40 kJ/mol

CNC1=[C:1](F)CC[CH:2]1[F:3] → CNC1=[CH:2]CC[C:1]1(F)[F:3] ([1,3] shift of a group): broken C2–F3; formed C1–F3; ΔE -45 kJ/mol

C[NH:1]C1=[C:2](F)C[CH2:3][CH:4]1[F:5] → C/[N:1]=C1\[CH:2](F)C[CH:3]=[CH:4]1.[FH:5] (loss of hydrogen fluoride): broken N1–H6, C3–H7, C4–F5; formed C2–H7, F5–H6; ΔE 34 kJ/mol

* * *

C1=C[C@@H]2[C@H]1[C:4]2=[CH2:3].O=C(O)[CH2:2]C=[O:1] → O=C(O)/[CH:2]=C\[O:1][C@@:4]1([CH3:3])[C@H]2C=C[C@H]21 (addition): broken C2–H5; formed O1–C4, H5–C3; ΔE -96 kJ/mol

C1=C[C@@H]2[C@H]1[C:4]2=[CH2:3].O=C[CH2:1]C(O)=[O:2] → O=C/[CH:1]=C(/O)[O:2][C@:4]1([CH3:3])[C@H]2C=C[C@H]21 (addition): broken C1–H5; formed O2–C4, H5–C3; ΔE -22 kJ/mol

C1=C[C@@H]2[C@H]1[C:4]2=[CH2:3].O=CCC(=[O:1])[OH:2] → O=CCC([O:1][CH2:3][C@H:4]1[C@H]2C=C[C@H]21)=[O:2] (addition): broken O2–H5; formed O1–C3, H5–C4; ΔE -106 kJ/mol